Calculated barriers (electronic energies, gas phase; closed-shell steps only; machine-learned potential)

Start: CCC(=O)C(N)S
  CCC(=O)C([NH3+])[S-]   activation energy 110 ± 2 kJ/mol  ([1,3] hydrogen shift)
  CC[C@@]1(O)S[C@@H]1N   activation energy 137 ± 2 kJ/mol
  CCC(=O)C=N.S   activation energy 186 ± 9 kJ/mol  (loss of hydrogen sulfide)

* * *

Start: CCCC(N)(CC)C(C)=C=N
  C=CC.CC/C(N)=C(\C)C=N   activation energy 253 ± 3 kJ/mol  (loss of propene)
  C/C=C(\CCC)C(C)=C=N.N   activation energy 321 ± 3 kJ/mol  (loss of ammonia)